Addition, calculated (electronic energies, gas phase; relative to separate molecules; closed-shell steps only)

(barrier, reaction energy; eV)
C/C=C/SSC.C1=NCCN1>>CSSCC(C)C1=NCCN1  3.73 ± 0.04  -1.28 ± 0.03
B/C(F)=C/CS.C[Si](C)(C)C#N>>B/C(F)=C/CS/N=C/[Si](C)(C)C  3.00 ± 0.09  0.60 ± 0.04
OCC1(O)C=C1.[PH2]#[N+]/C=C/[S-]>>OC1(COS/C=C/NP)C=C1  2.31 ± 0.03  -0.34 ± 0.03
C=C(F)NN.CSC=C=O>>CS/C=C(/[O-])C/C(F)=[NH+]/N  0.44 ± 0.03  0.36 ± 0.03
C=NC1=CCN1.CC#CC(C)O>>C=C=C(CNC1=CCN1)C(C)O  1.20 ± 0.04  -0.95 ± 0.04
C1#[N+][CH-]CN1.CC1NC1(F)F>>CC1[NH+](C2CN[C-]=N2)C1(F)F  0.95 ± 0.03  0.89 ± 0.03